Easiest reactions found, calculated (gas phase, no zero-point energy; reactants and products apart; closed-shell steps only)

Reactions of CCO[C@@H]1C[C@]1(C)C(C)C

| product | barrier (kcal/mol) | reaction energy (kcal/mol) |
|---|---|---|
| C=C(CCOCC)C(C)C | 67.5 ± 0.4 | -4.4 ± 0.4 |
| C=CC(C)(OCC)C(C)C | 70.4 ± 2.0 | -5.7 ± 0.4 |
| CCC(C)(CC=O)C(C)C | 74.6 ± 2.0 | -20.6 ± 0.4 |
| CCO/C(C)=C(/C)C(C)C | 75.3 ± 0.4 | -8.1 ± 0.4 |
| CCOC(C)C(C)=C(C)C | 76.3 ± 0.4 | -8.6 ± 0.4 |

---

Reactions of C=NC1=CNC(C)(O)O1

| product | barrier (kcal/mol) | reaction energy (kcal/mol) |
|---|---|---|
| C=N/C(O)=C/NC(C)=O | 21.1 ± 0.6 | -14.5 ± 0.6 |
| C=N/C(=C/N)OC(C)=O | 42.3 ± 0.6 | -6.1 ± 0.6 |
| C=NC(C=N)OC(C)=O | 43.1 ± 0.6 | -2.6 ± 0.6 |
| C=Nc1cnc(C)o1.O | 45.6 ± 0.6 | -3.5 ± 0.6 |

---

Reactions of O[Si]1(F)C2=C1OC(=S)O2

| product | barrier (kcal/mol) | reaction energy (kcal/mol) |
|---|---|---|
| O=C=C=[Si](O)F.O=C=S | 34.2 ± 0.7 | -33.6 ± 0.6 |

---

Reactions of COCC(=O)C(C)C

| product | barrier (kcal/mol) | reaction energy (kcal/mol) |
|---|---|---|
| C=C(O)C(C)C.C=O | 60.4 ± 0.3 | 16.8 ± 0.3 |
| CO/C=C(/O)C(C)C | 69.3 ± 0.3 | 10.8 ± 0.3 |
| COCC(O)=C(C)C | 73.8 ± 0.3 | 7.6 ± 0.3 |
| CO/C=C(\O)C(C)C | 77.5 ± 0.3 | 5.9 ± 0.3 |
| C.CC(C)C(=O)C=O | 89.8 ± 2.0 | 0.6 ± 0.3 |

---

Reactions of N[C@@H]1O[C@@H]2CCB2S1

| product | barrier (kcal/mol) | reaction energy (kcal/mol) |
|---|---|---|
| N=COC1CCB1S | 28.4 ± 0.6 | -1.1 ± 0.6 |
| NC1OC2(BS1)CC2 | 39.1 ± 0.6 | -1.4 ± 0.6 |
| N[C@@H]1OB2CC[C@@H]2S1 | 46.3 ± 0.6 | -21.9 ± 0.6 |
| C=CB1COC(N)S1 | 51.7 ± 2.1 | -13.0 ± 0.6 |
| N=CSB1CCC1O | 57.3 ± 0.6 | 6.8 ± 0.6 |

---

Reactions of NC1CN1N

| product | barrier (kcal/mol) | reaction energy (kcal/mol) |
|---|---|---|
| N=CCNN | 44.2 ± 0.4 | -10.2 ± 0.3 |
| CC(N)N=N | 46.3 ± 2.0 | -19.7 ± 0.4 |
| C/C(N)=N/N | 51.3 ± 0.4 | -34.0 ± 0.3 |
| C=C(N)NN | 56.1 ± 0.4 | -18.8 ± 0.4 |
| NC1[CH-]N1[NH3+] | 61.1 ± 0.3 | 56.0 ± 0.3 |

---

Reactions of N[C@@H]1C2=C[C@H]21.OCN=C=S

| product | barrier (kcal/mol) | reaction energy (kcal/mol) |
|---|---|---|
| N[C@H]1C=C[C@H]1[C@@H](O)N=C=S | 24.8 ± 2.1 | -74.8 ± 0.7 |

---

Reactions of CCC(C)(/C=C\O)SC

| product | barrier (kcal/mol) | reaction energy (kcal/mol) |
|---|---|---|
| CC/C(C)=C/C=O.CS | 31.9 ± 0.7 | 14.3 ± 0.6 |
| CC.CS/C(C)=C/C=O | 67.4 ± 0.6 | 11.6 ± 0.6 |
| CCC(C)(CC=O)SC | 70.4 ± 0.6 | -3.1 ± 0.6 |
| CS[C@@]1(C)CC[C@@H](O)C1 | 107.7 ± 0.6 | -9.4 ± 0.6 |